Lowest calculated barriers found (gas phase, no zero-point energy; ±0.7 kcal/mol)

product, reaction energy, barrier (kcal/mol)

Reactions of O=C(Cc1cccs1)O[O-]
[O-]C1(Cc2cccs2)OO1	+6.4	10.9